Easiest reactions found, calculated (electronic energies, gas phase; products apart, ions in contact; closed-shell steps only; machine-learned potential)

**C=C(C(=N)CCl)C(C)(N)O**

| product | barrier (kJ/mol) | reaction energy (kJ/mol) | kind |
|---|---|---|---|
| C=C(C(=N)CCl)C(C)=O.N | 157 ± 3 | +26 ± 3 | loss of ammonia |
| C=C(C(C)=N)C(=N)CCl.O | 218 ± 3 | +41 ± 3 | loss of water |
| C=C(N)C(=C)C(=N)CCl.O | 226 ± 3 | +56 ± 3 | loss of water |
| C=CC(=N)CCl.CC(N)=O | 274 ± 3 | -7 ± 3 |  |

* * *

**CCC[C@H](C)[C@@](C)(N)ON**

| product | barrier (kJ/mol) | reaction energy (kJ/mol) | kind |
|---|---|---|---|
| C=C(N)C(C)CCC.NO | 241 ± 3 | +82 ± 3 |  |
| CCCC(C)C(C)=N.NO | 267 ± 9 | +65 ± 3 |  |
| C=C(ON)C(C)CCC.N | 333 ± 3 | +82 ± 3 | loss of ammonia |
| C.CCCC(C)C(=N)ON | 425 ± 3 | +34 ± 3 | loss of methane |

* * *

**CC#CC(C)P**

| product | barrier (kJ/mol) | reaction energy (kJ/mol) | kind |
|---|---|---|---|
| CC=C=C(C)P | 220 ± 2 | -6 ± 2 | [1,3] shift of a group |
| C=C=C=C(C)P.[H][H] | 360 ± 2 | +180 ± 2 | loss of hydrogen |
| C#CC.CC=P | 411 ± 2 | +104 ± 2 |  |

* * *

**C[C@H]1N[C@](N)(Br)[C@@H](C)O1**

| product | barrier (kJ/mol) | reaction energy (kJ/mol) | kind |
|---|---|---|---|
| C[C@H]1NC(=[NH2+])[C@@H](C)O1.[Br-] | 3 ± 3 | -60 ± 3 | dissociation |
| Br.C[C@H]1NC(=N)[C@@H](C)O1 | 207 ± 3 | +44 ± 3 | loss of hydrogen bromide |
| Br.C[C@H]1N=C(N)[C@@H](C)O1 | 214 ± 3 | +24 ± 3 | loss of hydrogen bromide |
| C/C=N/[C@](N)(Br)[C@@H](C)O | 277 ± 3 | +18 ± 3 |  |
| C=C[C@@](N)(Br)N[C@H](C)O | 311 ± 3 | +62 ± 3 |  |
| C=COC(C)C(N)(N)Br | 330 ± 3 | +69 ± 3 |  |

* * *

**B/C(=N\C)C1(C)CC1**

| product | barrier (kJ/mol) | reaction energy (kJ/mol) | kind |
|---|---|---|---|
| C[N+]#C[BH2-]C1(C)CC1 | 90 ± 2 | -41 ± 2 | [1,2] shift of a group |
| C[BH2-][N+]#CC1(C)CC1 | 144 ± 2 | -96 ± 2 |  |
| C[NH+]1[BH-]=C1C1(C)CC1 | 287 ± 2 | +42 ± 2 |  |

* * *

**C=NOC(=C)C(C)CC**

| product | barrier (kJ/mol) | reaction energy (kJ/mol) | kind |
|---|---|---|---|
| C#N.CCC(C)C(C)=O | 113 ± 3 | -163 ± 3 | loss of hydrogen cyanide |
| C=NCC(=O)C(C)CC | 141 ± 9 | -157 ± 3 | [1,3] shift of a group |
| CC/C(C)=C1/CCNO1 | 294 ± 9 | -32 ± 3 |  |
| CC/C(C)=C1\CCNO1 | 295 ± 9 | -32 ± 3 |  |
| C#CC(C)CC.CN=O | 311 ± 3 | +185 ± 3 |  |